Substituent effects on [R]C(C)=O with hydroxylamine (addition), computed (gas phase, electronic energies; relative to separate molecules; lowest routes found)

R = isopropyl: CC(=O)C(C)C.NO → CC(C)C(C)(O)ON

R,barrier / kJ/mol,reaction energy / kJ/mol
cyano,152 ± 2,-68 ± 2
isopropyl,143 ± 2,-50 ± 2
hydroxy,156 ± 2,-10 ± 2
allyl,148 ± 2,-55 ± 2
4-chlorophenyl,155 ± 4,-38 ± 4
isopropenyl,148 ± 2,-40 ± 2
H,142 ± 2,-66 ± 2
cyclopropyl,148 ± 2,-40 ± 2